Addition, calculated (gas phase, electronic energies; relative to separate molecules; closed-shell steps only; from a machine-learned potential)

barrier, reaction energy in kJ/mol
- BC(=C)CCC.O=C=C(O)S → BC(CCC)CC(=O)C(O)=S: 47 ± 3, -196 ± 3
- C=C([SiH3])C=N.FC(F)C1=CN1 → C[C@@]([SiH3])(C=N)[C@@]1(C(F)F)C=N1: 58 ± 3, -240 ± 3
- CN/C(N)=C\Cl.O=C(O)C1CN1 → CNC(=N)[C@@H](Cl)C(O)(O)[C@@H]1CN1: 61 ± 4, -46 ± 4
- C=C([SiH3])C=N.FC(F)C1=CN1 → C[C@@]([SiH3])(C=N)[C@]1(C(F)F)C=N1: 67 ± 3, -235 ± 3
- C=CSC(=S)Br.S=C1CCOC1 → CC(SC(=S)Br)SC1=CCOC1: 109 ± 4, -87 ± 4
- C=CPC.O=CCP → C/P=C/CC(O)CP: 116 ± 2, -68 ± 2
- C#COC(=N)Cl.O/C(F)=N\CS → C=C(OC(=N)Cl)N(CS)C(=O)F: 117 ± 4, -275 ± 4
- CC#CC(C)=S.N#CC1BN1 → CC(S)=C=C(C)N1BC1C#N: 126 ± 3, -88 ± 3
- O=CC1OCS1.SC1C=NCO1 → S[C@@H]1OCN[C@@H]1O/C=C1\OCS1: 130 ± 4, -9 ± 4
- C1=CCCPC=1.CC(=O)NN1NO1 → C/C(=N/N1NO1)OC1C=CPCC1: 132 ± 4, -146 ± 4
- C/C=C(\Cl)SC.CC(Br)/C=C/F → CS[C@@H](Cl)[C@H](C)[C@@H](F)/C=C(\C)Br: 145 ± 4, -107 ± 4
- C#COC(C)C.N=C1CSCS1 → C=C(NC1=CSCS1)OC(C)C: 148 ± 4, -166 ± 4
- C#CC(=C)C#C.Nc1nnoc1CBr → C#CC(=C)C(=C)C1(CBr)ON=NC1=N: 150 ± 4, -107 ± 4
- O=CC1OCS1.SC1C=NCO1 → O[C@@H]([C@H]1N=CO[C@@H]1S)[C@H]1OCS1: 158 ± 4, -115 ± 4
- C/C(C=O)=N\O.NC1(Cl)NS1 → C/C(=N\O)[C@@H](O)N[C@]1(Cl)NS1: 159 ± 3, -44 ± 3
- C=C1C=NC1.CN(O)C(=N)N → CN(O)C(=N)NCC1C=NC1: 164 ± 3, -75 ± 3
- CNN1C=CS1.F[C@@]1(Cl)C[C@@H]1S → CNN1C[C@H](S[C@H]2C[C@@]2(F)Cl)S1: 165 ± 9, -100 ± 4
- C#COC(=N)Cl.O/C(F)=N\CS → N=C(Cl)O/C=C/C(O)(F)/N=C/S: 171 ± 4, -215 ± 4
- C#CC(N)=C=O.O=CC(=O)CF → C#CC(N)(C=O)O/C(C=O)=C/F: 182 ± 9, -34 ± 4
- CN/C(N)=C\Cl.O=C(O)C1CN1 → CN(/C(N)=C\Cl)C(O)(O)C1CN1: 185 ± 4, 26 ± 4
- C/C=C(\Cl)NN.OC1(Br)CC1 → C[C@@H](OC1(Br)CC1)[C@@H](Cl)NN: 216 ± 3, -74 ± 3
- CC(=N)/C(C)=C/N1OO1.N=NC1SN1O → C/C(N)=C(/C)[C@@H](N1OO1)[C@@]1(N=N)SN1O: 218 ± 4, -92 ± 4
- C1=NSCCN1.O=C=NNCBr → O/C(=N/NCBr)N1C=NCCS1: 220 ± 4, -13 ± 4
- C=C1OC1N.Cc1c[nH]cn1 → CC1=NCN[C@@H]1/C=C1/O[C@H]1N: 258 ± 3, 10 ± 3
- C#CC(=C)N=O.O=C(O)C1NO1 → C=C=C(CC1(C(=O)O)NO1)N=O: 279 ± 4, -128 ± 4